Reactions found by calculation (gas phase, electronic energies; reactants and products apart; closed-shell steps only)

reactant: CC#C[CH:2]1C[NH+:1]1[BH2-:3]C
product: CC#C[CH2:2]C[NH:1][BH:3]C
bonds: broken N1–C2, B3–H4; formed C2–H4
barrier: 40.7 ± 2.1 kcal/mol
reaction energy: -48.9 ± 0.6 kcal/mol

reactant: CC#CC1C[NH+:1]1[BH2-:2]C
product: CC#CC1C[N:1]1[BH:2]C.[H:3][H:4]
bonds: broken N1–H3, B2–H4; formed H3–H4
barrier: 44.4 ± 0.6 kcal/mol
reaction energy: 6.7 ± 0.6 kcal/mol

reactant: CC#CC1[CH2:1][NH+:2]1[BH2-:3]C
product: CC#CC([CH3:1])[NH:2][BH:3]C
bonds: broken C1–N2, B3–H4; formed C1–H4
barrier: 55.5 ± 0.6 kcal/mol
reaction energy: -49.1 ± 0.6 kcal/mol

reactant: C[BH2-][NH+:1]1CC1[C:2]#[C:3]C
product: C[BH2-][N+:1]12CC1/[C:2]2=[CH:3]\C
bonds: broken N1–H4; formed N1–C2, C3–H4
barrier: 80.0 ± 0.6 kcal/mol
reaction energy: 18.0 ± 0.6 kcal/mol

reactant: CN(C)/[CH:2]=C/[CH3:1].N#C[C-:3]1[S+:4]2O[C:5]12Cl
product: CN(C)[C@H:2](C=[CH2:1])[C@@:3]1(C#N)[S:4]O[C@@H:5]1Cl
bonds: broken C1–H6, S4–C5; formed C2–C3, H6–C5
barrier: 30.7 ± 0.9 kcal/mol
reaction energy: -14.3 ± 0.9 kcal/mol

reactant: CO/[N:1]=C(\C)[NH:2]N
product: CO[NH:1]/C(C)=[N:2]/N
bonds: broken N2–H3; formed N1–H3
barrier: 48.9 ± 0.5 kcal/mol
reaction energy: 5.8 ± 0.5 kcal/mol